Isomers, calculated energies in kcal/mol (electronic energies, gas phase; best shapes found; ±0.6 kcal/mol)

isomer,energy
CCCCN(S)C=O,0.0
OC1CCCCN1S,2.5
O=CCCCCNS,14.2
O/C=C\CCCNS,23.1

isomer,energy
CNC1CCCC1=O,0.0
CNC1C=CCOC1,23.9
C=CCC(C=O)NC,24.1
C[C@@H]1C[C@H](C=O)N1C,25.0
C=CCO/C=C\NC,41.0

isomer,energy
C=C1CSCP(O)O1,0.0
C=C(CSC)OP=O,3.1
CC(=O)CSCP=O,19.9
C=C(C)OP(O)C=S,20.9
C=C=CSCP(O)O,25.7

isomer,energy
C[C@@H]1OC[C@@H](P)O1,0.0
PCC1OCCO1,0.9
PC1COCCO1,6.9
C=C(P)OCCO,12.6
OCCO/C=C/P,12.9
C=COCC(O)P,15.2
OCCOCC=P,17.6
COCCOC=P,24.5

isomer,energy
C/C(C#N)=C1/CO1,0.0
CC(=C=O)C1=NC1,8.2
CC#C/N=C\C=O,13.5
CC1=C=NCC1=O,30.9

isomer,energy
C=C/C=C\C(=O)O[SiH3],0.0
O=C(CC1=CC1)O[SiH3],35.3
O/C(=C\C1=CC1)O[SiH3],50.4